Calculated relative energies of isomers, kcal/mol (gas phase, no zero-point energy; best shapes found; machine-learned potential, ±0.7 kcal/mol)

| isomer | energy |
|---|---|
| C=C/C=N/C1(O)CCOC1 | 0 |
| C=C/C=N/C(=O)CCOC | 1 |
| C=C=CNC(=O)CCOC | 10 |
| C=C/C=N/C(O)=C/COC | 11 |

| isomer | energy |
|---|---|
| CC(=O)c1ccc(N[N+](=O)[O-])cc1 | 0 |
| CC(=O)c1ccc(/N=[N+](\[O-])O)cc1 | 7 |
| CC(=O)c1ccc(O[N+](=N)[O-])cc1 | 14 |
| CC(=O)C1=CC(ON=O)C(=N)C=C1 | 15 |
| CC(=O)c1ccc(/[NH+]=N\O[O-])cc1 | 62 |

| isomer | energy |
|---|---|
| C#C/C=N/C(=O)Cc1cccs1 | 0 |
| O=C1CC2(C=C=C=N1)CC=CS2 | 30 |
| C#C/C=N/[C@@H]1C=C2SC=C[C@@H]2O1 | 32 |

| isomer | energy |
|---|---|
| CC/C=N\C1=CCC=CO1 | 0 |
| C#CCCC1=NCC(C)O1 | 4 |
| CCC1C=C=CCC(=O)N1 | 5 |
| C#CCCC(=O)/N=C\CC | 10 |
| C=C1CC1C(=O)/N=C\CC | 13 |
| C#CCC/C(O)=N/C=C/C | 15 |
| C#CCC/C(=N/C=C)OC | 31 |
| CCC1C=C2CCC(=N1)O2 | 40 |

| isomer | energy |
|---|---|
| FP1CCC(CBr)O1 | 0 |
| FP1CCCC(Br)O1 | 2 |
| OP(F)CC/C=C/Br | 14 |
| O=C(Br)CCCPF | 24 |
| OC(Br)CC/C=P/F | 37 |

| isomer | energy |
|---|---|
| CNOC(C)C=O | 0 |
| CNO/C(C)=C\O | 4 |
| CNO/C(C)=C/O | 9 |